Calculated reactions (gas phase, no zero-point energy)

# CC#C/C=N\C(=O)C[N+](=O)[O-]
- C=[N+]([O-])OC(C#CC)N=C=O: activation energy 37.9 ± 0.8 kcal/mol  ([3,3] sigmatropic shift)
- C=[N+]([O-])OC(=O)/N=C\C#CC: activation energy 59.1 ± 0.8 kcal/mol  ([1,3] shift of a group)
- CC#C/C=N\C(=O)/C=[N+](/[O-])O: activation energy 59.3 ± 0.8 kcal/mol  ([1,3] hydrogen shift)
- C=[N+]([O-])[O-].CC#CC=[N+]=C=O: activation energy 61.9 ± 2.1 kcal/mol  (dissociation)
- CC#C/C=N\C(=O)CON=O: activation energy 69.7 ± 0.8 kcal/mol  ([1,2] shift of a group)

* * *

# O=C(O)CC(=O)/N=C/C1CO1
- O=C1CC(=O)O[C@@H]([C@H]2CO2)N1: activation energy 41.4 ± 0.8 kcal/mol
- C=C(O)O[C@@H](N=C=O)[C@H]1CO1: activation energy 42.7 ± 0.8 kcal/mol  ([3,3] sigmatropic shift)
- O=CC/C=N/C(=O)CC(=O)O: activation energy 53.4 ± 2.1 kcal/mol
- O=C(O)/C=C(O)\N=C\C1CO1: activation energy 57.9 ± 0.8 kcal/mol  ([1,3] hydrogen shift)
- CC(=O)/C=N/C(=O)CC(=O)O: activation energy 64.8 ± 2.2 kcal/mol
- O=C(O)CC(=O)N=C=CCO: activation energy 74.7 ± 0.8 kcal/mol
- O.O=C=CC(=O)/N=C/C1CO1: activation energy 76.8 ± 0.8 kcal/mol  (loss of water)
- CC(=O)/N=C/C1CO1.O=C=O: activation energy 77.3 ± 0.8 kcal/mol  (loss of carbon dioxide)